Lowest calculated barriers found (gas phase, electronic energies; reactants and products apart; closed-shell steps only; from a machine-learned potential)

C=C1C2C(=O)N12.C=C1COCN1
  C=C1COCN1[C@]1(O)[C@@H]2C(=C)N21   Ea = 24.5 ± 1.0 kcal/mol; reaction energy -13.8 ± 0.9 kcal/mol
  C[C@]1(CC2=NCOC2)[C@@H]2C(=O)N21   Ea = 24.7 ± 0.9 kcal/mol; reaction energy -46.1 ± 0.9 kcal/mol


COC1NC/C(=N\N)O1
  CO/C=N/C/C(O)=N\N   Ea = 38.1 ± 0.6 kcal/mol; reaction energy -1.7 ± 0.6 kcal/mol
  CO.N/N=C1\CN=CO1   Ea = 52.9 ± 0.6 kcal/mol; reaction energy 13.0 ± 0.6 kcal/mol
  CO/C(CNC=O)=N/N   Ea = 70.9 ± 0.6 kcal/mol; reaction energy -14.8 ± 0.6 kcal/mol
  COC1=[NH+]CC([N-]N)O1   Ea = 79.1 ± 0.6 kcal/mol; reaction energy 62.9 ± 2.1 kcal/mol


CC1N=C[C]O1.O/C=C/CCO
  C[C@H]1N=C[C@@H]([C@@H](C=O)CCO)O1   Ea = -1.9 ± 0.9 kcal/mol; reaction energy -69.5 ± 0.8 kcal/mol
  C[C@H]1N=C[C@H]([C@@H](C=O)CCO)O1   Ea = 1.8 ± 0.9 kcal/mol; reaction energy -68.7 ± 0.8 kcal/mol


C=C1CON=C(NCSN)S1
  C=C1CONC2(NCSN2)S1   Ea = 45.7 ± 0.8 kcal/mol; reaction energy 4.5 ± 0.8 kcal/mol
  C=C1CON/C(=N/CSN)S1   Ea = 50.1 ± 0.8 kcal/mol; reaction energy 5.7 ± 0.8 kcal/mol
  C=C(C=O)SC(=N)NCSN   Ea = 54.7 ± 2.1 kcal/mol; reaction energy -31.2 ± 0.8 kcal/mol
  C=C1CON=C(NC=S)S1.N   Ea = 55.6 ± 0.8 kcal/mol; reaction energy -2.1 ± 0.8 kcal/mol
  C=C1CC(N=O)(NCSN)S1   Ea = 57.5 ± 0.8 kcal/mol; reaction energy 22.2 ± 0.8 kcal/mol
  C=C(S)CON=C=NCSN   Ea = 67.9 ± 0.8 kcal/mol; reaction energy 27.4 ± 0.8 kcal/mol
  CC(=S)CON=C=NCSN   Ea = 70.7 ± 0.8 kcal/mol; reaction energy 24.5 ± 0.8 kcal/mol
  C=C=C.NSCNC(=S)N=O   Ea = 71.3 ± 0.9 kcal/mol; reaction energy 47.7 ± 2.2 kcal/mol


CC(C)[C@H](O)N[C@H](C)O
  CC(C)C(N)O.CC=O   Ea = 42.2 ± 0.7 kcal/mol; reaction energy 12.8 ± 0.6 kcal/mol
  CC(C)=CNC(C)O.O   Ea = 55.2 ± 0.6 kcal/mol; reaction energy 12.1 ± 0.6 kcal/mol
  CC(C)/C=N/C(C)O.O   Ea = 55.8 ± 0.6 kcal/mol; reaction energy 11.1 ± 0.6 kcal/mol
  [CH2-][C@H](O)[NH2+][C@@H](O)C(C)C   Ea = 73.9 ± 0.6 kcal/mol; reaction energy 69.7 ± 0.6 kcal/mol
  CC(O)NC=O.CCC   Ea = 83.3 ± 0.6 kcal/mol; reaction energy -1.9 ± 0.6 kcal/mol


CCONON
  C=C.NONO   Ea = 69.2 ± 0.4 kcal/mol; reaction energy 21.3 ± 0.4 kcal/mol
  CCON.N=O   Ea = 74.0 ± 0.5 kcal/mol; reaction energy 4.2 ± 0.4 kcal/mol


CC(C)=C=CSN
  CC(C)=C[CH-][S+]=N   Ea = 35.8 ± 0.5 kcal/mol; reaction energy 0.1 ± 0.5 kcal/mol
  C#CC(C)(C)SN   Ea = 43.3 ± 0.7 kcal/mol; reaction energy 3.4 ± 0.5 kcal/mol
  C#CC(C)C.N=S   Ea = 48.9 ± 0.6 kcal/mol; reaction energy 43.8 ± 2.1 kcal/mol
  CC(C)=C(N)C=S   Ea = 54.8 ± 0.5 kcal/mol; reaction energy -26.4 ± 0.5 kcal/mol


N/C=N/C1=C(Cl)C(Cl)=C(N)C1
  N/C=N/C1=CC(N)C(Cl)=C1Cl   Ea = 38.3 ± 0.8 kcal/mol; reaction energy 8.0 ± 0.8 kcal/mol
  N=CNC1=C(Cl)C(Cl)=C(N)C1   Ea = 46.1 ± 0.8 kcal/mol; reaction energy 0.4 ± 0.8 kcal/mol
  N=C1CC(/N=C/N)C(Cl)=C1Cl   Ea = 81.1 ± 0.8 kcal/mol; reaction energy -1.0 ± 0.8 kcal/mol
  N[C@H]1N=C2C[C@]1(N)C(Cl)=C2Cl   Ea = 93.4 ± 2.1 kcal/mol; reaction energy 92.3 ± 2.1 kcal/mol